Easiest reactions found, calculated (electronic energies, gas phase; products apart; closed-shell steps only; machine-learned potential)

From C=CCOC(O)(CC)CC=C

| product | reaction energy (kJ/mol) | barrier (kJ/mol) |
|---|---|---|
| C=CC.C=CCOC(=O)CC | -7 ± 2 | 187 ± 2 |
| C=CCC(=O)CC.C=CCO | 48 ± 2 | 197 ± 2 |
| CC[C@@]1(O)C=CC[C@H](C)CO1 | -80 ± 2 | 237 ± 2 |
| C=CC[C@@]1(CC)OC[C@H](C)O1 | -55 ± 2 | 240 ± 2 |

---

From CNC(=C=S)C#CN(C)N

| product | reaction energy (kJ/mol) | barrier (kJ/mol) |
|---|---|---|
| C/N=C(\C#CN(C)N)C=S | -56 ± 3 | 208 ± 9 |
| C=N.CN(N)C=C=C=C=S | 57 ± 3 | 216 ± 3 |
| CN/C(C#[S+])=C/[C]N(C)[NH-] | 57 ± 3 | 235 ± 3 |
| CNC(=C=CN(C)[NH-])C#[S+] | 57 ± 3 | 295 ± 9 |

---

From C#C[C@@H]1C[C@H](C)C[C@@H]1C

| product | reaction energy (kJ/mol) | barrier (kJ/mol) |
|---|---|---|
| C=C=CCC(C)CC=C | 70 ± 2 | 214 ± 2 |
| C=C1[C@@H]2[C@H]1[C@H](C)C[C@@H]2C | 3 ± 2 | 409 ± 2 |

---

From CC1(C)CNCC=C1Br

| product | reaction energy (kJ/mol) | barrier (kJ/mol) |
|---|---|---|
| C=NCCC(Br)=C(C)C | 65 ± 3 | 323 ± 3 |
| C=NCC(C)(C)C(=C)Br | 73 ± 3 | 353 ± 9 |
| C=NC/C=C(/Br)C(C)C | 82 ± 3 | 440 ± 3 |
| CCC1(C)NCC=C1Br | 12 ± 3 | 478 ± 3 |